Calculated relative energies of isomers, eV (electronic energies, gas phase; best shapes found; ±0.03 eV)

C=NC1(O)CCNC1(C)C  0.00
C=NC(=O)C(C)(C)NCC  0.08
C=C(C)NCC/C(O)=N/C  0.10
C=NC(=O)CCNC(C)C  0.13

C[SiH](F)C[C]N  0.00
C[SiH](C)C(=N)F  0.20
C[Si@@H]1C[C@@]1(N)F  1.47

C1=C[C@H]2OC[C@H]3[C@@H]1[C@H]32  0.00
C#CCC1CC=CO1  0.69
C1=C[C@@H]2CO[C@H](C=1)C2  1.55
OCC1C=C=C=CC1  2.57

C=NC1=C[C@H](C)S[C@H]1C  0.00
C=N[C@@]1(/C=C/C)S[C@H]1C  0.66
C=C/C=C(\N=C)C(C)S  0.76
C=CSC(/C=C/C)=N\C  0.78
C=CC(S)(/C=C/C)N=C  1.10

FC[C@@H]1CCS[C@@H]1S  0.00
FCCCCSC=S  0.35
FCC(C=S)CCS  0.77

O=NC1=NN=CC1=O  0.00
O=C1ON=C2N=NC12  0.12
O=NC12C=NN1C2=O  1.79
O=N[C@@]12N=N[C@@H]1C2=O  2.17

CN(S)C(=O)CF  0.00
C/[N+]([S-])=C(\F)CO  0.77
CN(S)C1(F)CO1  1.19

C[C@@]1(O)CC[C@@H](S)[C@@H]1Br  0.00
CC(=O)CCC(S)CBr  0.20
CC[C@@H](S)[C@H](Br)C(C)=O  0.34
CC[C@@](C)(O)[C@@H](Br)C=S  0.77
CC(O)(CBr)CCC=S  0.85